Calculated reactions (gas phase, electronic energies; from a machine-learned potential)

reaction, barrier (kcal/mol)
CSC1=CC1 >> C=C[C]SC  26.9 ± 0.3
CSC1=CC1 >> C=[S+]/[C-]=C\C  66.3 ± 2.0
CSC1=CC1 >> C#CCSC  67.7 ± 2.0
CSC1=CC1 >> CSC1C=C1  91.0 ± 0.4
C/C=C1\CC1(C)C(C)C >> C=C1[C@H](C)[C@]1(C)C(C)C  42.0 ± 2.0
C/C=C1\CC1(C)C(C)C >> C=C/C(C)=C(/C)C(C)C  62.8 ± 2.0
C/C=C1\CC1(C)C(C)C >> C=CC.CCC1=C(C)C1  71.6 ± 0.4
C/C=C1\CC1(C)C(C)C >> C=C/C(C)=C(\C)C(C)C  72.9 ± 2.0
C/C=C1\CC1(C)C(C)C >> CC#CCC(C)C(C)C  77.6 ± 2.0
CC1=C(C)[C@@H]2C[C@H]1C2 >> CC1=CC[C@H]2C[C@@]12C  39.6 ± 2.0
CC1=C(C)[C@@H]2C[C@H]1C2 >> C=C1C(=C)[C@@H]2C[C@H]1C2.[H][H]  65.0 ± 0.3
CC#C/C(=C\N)C/C=C/C >> CC=C=C(C=N)C/C=C/C  45.5 ± 0.7
C[C@H]1O[C@@H]1CP >> C[C@@H](O)[C@H]1CP1  51.7 ± 0.4
C[C@H]1O[C@@H]1CP >> C=CC(C)OP  57.8 ± 0.4
C[C@H]1O[C@@H]1CP >> CC(O)/C=C/P  60.6 ± 0.4
C[C@H]1O[C@@H]1CP >> C=CC(O)CP  62.4 ± 0.4
C[C@H]1O[C@@H]1CP >> CCC(=O)CP  63.5 ± 2.0
C[C@H]1O[C@@H]1CP >> CC(C=O)CP  64.3 ± 2.0
C[C@H]1O[C@@H]1CP >> C=CP.CC=O  78.0 ± 0.4
C[C@]12[C@@H](N)[C@H]1CSN2O >> CC1=NSCC1C=N.O  24.3 ± 0.7
C[C@]12[C@@H](N)[C@H]1CSN2O >> C/C(=N/O)C(C=N)CS  40.5 ± 0.6
C[C@]12[C@@H](N)[C@H]1CSN2O >> CC1=[N+]([O-])SCCC1N  51.6 ± 0.7
C[C@]12[C@@H](N)[C@H]1CSN2O >> C[C@@H]1[C@@H](C=[NH2+])CSN1[O-]  64.3 ± 0.8